Computed reactions and their energies (electronic energies, gas phase; products apart; closed-shell steps only)

# C/N=C(\F)N=N
→ CN[C]F.N#N: ΔE -121 ± 2 kJ/mol
→ CN1NN=C1F: ΔE 94 ± 2 kJ/mol

* * *

# C[C@@]1(CON)C[C@H](O)O1
→ CC(O)(CC=O)CON: ΔE -30 ± 3 kJ/mol
→ C=C(C)CON.O=CO: ΔE -1 ± 3 kJ/mol

* * *

# C=C=NC(F)P(N)C=N
→ C=C1[N-]C(F)P(=[NH2+])=CN1: ΔE 32 ± 3 kJ/mol
→ C=C=NC=P(N)(F)C=N: ΔE -33 ± 3 kJ/mol
→ C=C/N=C\F.N=CP=N: ΔE 78 ± 3 kJ/mol
→ C=C(F)/N=C/P(N)C=N: ΔE -50 ± 3 kJ/mol
→ C#C/N=C/P(N)C=N.F: ΔE 100 ± 3 kJ/mol

* * *

# C1=NC1c1ccncc1
→ N#CCc1ccncc1: ΔE -171 ± 3 kJ/mol
→ N#C/C=C1/C=CN=CC1: ΔE -68 ± 3 kJ/mol
→ C1=C[N-]C=CC=1C1C=[NH+]1: ΔE 341 ± 9 kJ/mol
→ [C]1CC(C2C=N2)=CC=N1: ΔE 344 ± 9 kJ/mol
→ C1=CN2C=CC1=CN=C2: ΔE 282 ± 3 kJ/mol